Calculated start, saddle point and product (gas phase, electronic energies; ±0.8 kcal/mol)

C=C(CC(=C=O)OC)C(=O)Cl → CO[C@]12C[C@@]1(C(=O)Cl)CC2=O

Reactant (Å):
C 1.359 -0.565 2.258
C 0.353 -0.589 1.379
C 0.546 -0.911 -0.076
C 0.588 0.332 -0.919
C 0.929 1.518 -0.437
O 1.234 2.565 -0.024
O 0.329 0.238 -2.273
C -1.067 0.314 -2.563
C -1.048 -0.269 1.753
O -1.975 -0.339 1.010
Cl -1.311 0.236 3.438
H 1.203 -0.303 3.293
H 2.361 -0.813 1.939
H -0.289 -1.515 -0.428
H 1.459 -1.495 -0.205
H -1.633 -0.393 -1.955
H -1.441 1.321 -2.376
H -1.176 0.068 -3.615

Transition state (Å), 16.1 kcal/mol above it:
C 1.273 -0.199 1.722
C 0.236 -0.974 1.252
C 0.454 -1.471 -0.139
C 0.375 -0.097 -0.732
C 0.697 0.940 0.132
O 0.651 2.107 0.350
O 0.173 0.086 -2.048
C -0.676 1.192 -2.380
C -1.141 -0.967 1.764
O -2.043 -1.607 1.319
Cl -1.402 0.080 3.178
H 1.156 0.436 2.587
H 2.279 -0.430 1.400
H -0.363 -2.089 -0.505
H 1.407 -1.982 -0.276
H -1.685 1.003 -2.016
H -0.295 2.116 -1.945
H -0.673 1.259 -3.462

Product (Å), at -8.5 kcal/mol:
C 1.214 0.064 1.403
C 0.171 -0.835 0.763
C 0.797 -1.584 -0.372
C 0.477 -0.169 -0.698
C 1.358 0.789 0.052
O 1.784 1.870 -0.243
O -0.356 0.097 -1.719
C -1.101 1.308 -1.546
C -1.208 -1.096 1.151
O -1.975 -1.810 0.588
Cl -1.738 -0.152 2.574
H 0.826 0.748 2.153
H 2.098 -0.450 1.777
H 0.136 -2.270 -0.883
H 1.823 -1.906 -0.256
H -1.720 1.238 -0.650
H -0.432 2.163 -1.475
H -1.734 1.398 -2.421

Changing bonds at start, saddle and product (Å; atoms numbered as listed): C1–C5 3.43, 2.04, 1.54; C2–C4 2.49, 2.17, 1.63


N=C1CSCC12CSC2 → C=C1CSCC1=N.C=S (retro-[2+2] cycloaddition)

Reactant (Å):
N -0.595 -0.736 2.004
C -0.673 -0.076 0.921
C -1.810 0.847 0.511
S -1.415 1.470 -1.146
C 0.354 1.172 -0.879
C 0.423 -0.143 -0.117
C 0.297 -1.352 -1.079
S 2.110 -1.611 -1.042
C 1.829 -0.496 0.386
H -1.420 -0.590 2.584
H -1.888 1.668 1.225
H -2.757 0.314 0.486
H 0.787 1.983 -0.292
H 0.860 1.118 -1.841
H -0.115 -1.119 -2.057
H -0.229 -2.191 -0.633
H 1.799 -1.044 1.324
H 2.524 0.337 0.447

Transition state (Å), 60.6 kcal/mol above it:
N -1.013 -0.996 1.668
C -0.790 -0.129 0.768
C -1.757 0.901 0.223
S -1.123 1.396 -1.400
C 0.577 1.190 -0.807
C 0.570 -0.051 0.090
C 0.487 -1.453 -0.913
S 1.642 -1.417 -2.199
C 1.654 -0.154 1.018
H -1.969 -0.936 2.010
H -1.787 1.761 0.895
H -2.760 0.493 0.125
H 0.870 2.065 -0.228
H 1.242 1.082 -1.661
H -0.539 -1.415 -1.277
H 0.623 -2.248 -0.190
H 1.504 -0.686 1.945
H 2.654 0.146 0.735

Product (Å), at +26.2 kcal/mol:
N -1.062 -0.273 2.430
C -0.845 0.334 1.331
C -1.862 1.091 0.501
S -1.212 1.095 -1.191
C 0.493 1.192 -0.563
C 0.494 0.358 0.687
C 0.796 -2.112 -2.112
S 2.050 -1.431 -2.860
C 1.535 -0.333 1.155
H -2.040 -0.192 2.698
H -1.960 2.113 0.870
H -2.837 0.610 0.524
H 0.739 2.233 -0.349
H 1.174 0.811 -1.323
H 0.077 -1.525 -1.549
H 0.628 -3.183 -2.154
H 1.425 -0.917 2.058
H 2.490 -0.323 0.648

Changing bonds at start, saddle and product (Å; atoms numbered as listed): C6–C7 1.55, 1.73, 3.74; S8–C9 1.83, 3.46, 4.19